Isomers, calculated energies in eV (electronic energies, gas phase; best shapes found)

isomer,energy
CC(C=O)C=C=S,0.00
C#CSC(C)C=O,0.70 ± 0.02
C#CSC(O)C=C,1.15 ± 0.02
C#CS[C@@H]1O[C@H]1C,1.58 ± 0.02

isomer,energy
CC1=C(C)C(N)C1,0.00
C=C1[C@H](C)C[C@H]1N,0.15 ± 0.02
CCCC1N=C1C,0.47 ± 0.02
C[C@@H]1C[C@H]2N[C@@]12C,0.50 ± 0.02
C[C-]1[NH+]=CCC1C,0.65 ± 0.02

isomer,energy
C=NC(=O)CC(=N)[N+](=C)[O-],0.00
N=C1CN=C(OCN=O)C1,0.02 ± 0.03
C=NON1CC(=N)CC1=O,0.39 ± 0.03
C=NO[NH+]1CC(=N)C=C1[O-],1.60 ± 0.03

isomer,energy
CC1N=C1C(=N)CO,0.00
CC1=C(C(=N)CO)N1,1.11 ± 0.03
C[C-]1[NH2+]C12OCC2=N,2.36 ± 0.03

isomer,energy
C=C([O-])Cc1ccncc1,0.00
C=C(O)C=C1C=C[N-]C=C1,0.37 ± 0.03
C=C([CH2-])Oc1ccncc1,1.53 ± 0.03
[CH-]=C(O)Cc1ccncc1,1.84 ± 0.03
C=C(O)Cc1c[c-]ncc1,2.04 ± 0.03
O=C1CC2=CC(C1)[N-]C=C2,2.34 ± 0.03

isomer,energy
C/C([O-])=C/S(C)=O,0.00
CO/C(C)=C\S[O-],0.98 ± 0.02
CC(O)=C=S(C)[O-],1.21 ± 0.02

isomer,energy
N#CC[C@@](P)(SC=N)[C@@H](F)Cl,0.00
N=CS[C@@]1([C@@H](F)Cl)CC(=N)P1,0.42 ± 0.03
N=CS[C@@]1([C@@H](F)Cl)C[C]NP1,1.15 ± 0.03

isomer,energy
CN(C)C/C([O-])=C/P(C)C,0.00
CN(C)[CH-]/C(O)=C/P(C)C,1.09 ± 0.03
CN(C)C/C(O)=[C-]/P(C)C,1.60 ± 0.03
CO/C(=C\[P-]C)CN(C)C,1.62 ± 0.03
[CH-]=C(CN(C)C)OP(C)C,1.76 ± 0.03

isomer,energy
C/C([O-])=C/C1CO1,0.00
CC1=CC([O-])CO1,0.10 ± 0.01
C=C(O)/C=C/C[O-],0.40 ± 0.01
[CH2-]O/C=C\C(C)=O,1.30 ± 0.02
C/C(O)=C/[C-]1CO1,1.65 ± 0.01

isomer,energy
C=C([O-])COC(C)=O,0.00
C=C(O)COC(=C)[O-],0.18 ± 0.01
C=C(O)[CH-]OC(C)=O,1.26 ± 0.01
[CH-]=C(O)COC(C)=O,1.74 ± 0.01